Isomers, calculated energies in kcal/mol (gas phase, electronic energies; best shapes found; ±0.8 kcal/mol)

| isomer | energy |
|---|---|
| CC(C)(C)CC(=O)Br | 0.0 |
| CC(C)(C)C(=O)CBr | 9.1 |
| CC(C)(C)C(Br)C=O | 11.6 |
| CC(C)(C)[C@H]1O[C@H]1Br | 35.2 |

| isomer | energy |
|---|---|
| C/C=C1/CC(C)P(=O)(OC)O1 | 0.0 |
| COP1(=O)OCC=CCC1C | 4.4 |
| C#CCC(C)P(=O)(OC)OC | 35.0 |
| COP1(OC)=C(C)CC=CO1 | 58.8 |
| C#CCC(C)=P(O)(OC)OC | 80.0 |